Ring closure (ring of 4), calculated barrier and reaction energy (gas phase, electronic energies; closed-shell steps only; machine-learned potential, ±0.6 kcal/mol)

(barrier, reaction energy; kcal/mol)
C=NC(=C=N)C=O>>C=NC1=COC1=N  21.8  10.5
CCOC(=C=NC)C=O>>CCOC1=CO/C1=N\C  24.1  12.1
C=NC(=C=NC)C(=C)O>>C=C(O)C1=NC/C1=N\C  25.2  -10.9
C/C=C(/N)N=C1CC1>>CC1C(N)=NC12CC2  33.8  -14.6
CC1=C(C=C=S)[C@]2(Cl)C[C@H]12>>C[C@@]12C(=S)C=C1[C@]1(Cl)C[C@H]21  38.6  25.2
CC1=C=CN=CP1S>>CC1=C2C=NC2P1S  42.3  12.6
C=C/C(Cl)=C(/C)SNN>>CC1(SNN)CC=C1Cl  45.9  8.2
C=CC(=C)C(O)S>>OC(S)C1=CCC1  46.0  8.5
CC/C=N/C=C\Cl>>CC[C@H]1N=C[C@H]1Cl  46.6  6.9
C=C(OC)/C(CC)=N\[SiH3]>>CCC1=C(OC)CN1[SiH3]  53.4  18.2
C=C/C(C)=N\C>>CC1=CCN1C  59.2  16.5
C=C(CC)C(N)=O>>CCC1=C(N)OC1  62.9  40.1